Computed activation energies (gas phase, no zero-point energy; closed-shell steps only)

reaction, barrier (kJ/mol)
C=CCOC(C)([O-])F>>C=C=C.CC([O-])(O)F,205 ± 2
C=CCOC(C)([O-])F>>C=C1OCC(C)O1.[F-],232 ± 2
CC(CS)P(C)C>>C=C(C)P(C)C.S,297 ± 2
CC(CS)P(C)C>>C.CC1CSP1C,326 ± 2
CC(CS)P(C)C>>C/C=C/S.CPC,333 ± 9
CC(CS)P(C)C>>C=S.CCP(C)C,335 ± 2
CC(CS)P(C)C>>CCC(S)P(C)C,396 ± 2
CCCC1([SiH3])CCO1>>CCCC1CCO[SiH2]1,177 ± 2
CCCC1([SiH3])CCO1>>CCCC(=[SiH2])CCO,241 ± 2
CCCC1([SiH3])CCO1>>CC/C=C(/[SiH3])CCO,245 ± 2
CCCC1([SiH3])CCO1>>CCCC1(O[SiH3])CC1,269 ± 9
CCCC1([SiH3])CCO1>>CCC/C([SiH3])=C/CO,376 ± 2
CCCN(CC)N=C=C=NC>>C/C=N/CCC.C/N=C\C#N,115 ± 3
CCCN(CC)N=C=C=NC>>CCCN(CC)N[C]C1=NC1,248 ± 3
CCCN(CC)N=C=C=NC>>CCC1C([C]NC)=NN1CC,272 ± 3
CCCN(CC)N=C=C=NC>>C=C.CCCNN=C=C=NC,325 ± 3
CC1NNSN=C1C=N>>CC([NH+]=N)/C(C=N)=N\[S-],174 ± 9
CC1NNSN=C1C=N>>C[C@@H]1N[C@@]1(C=N)N=S=N,196 ± 9
CC1NNSN=C1C=N>>CC(=N)/C(C=N)=N\SN,231 ± 9
CC1NNSN=C1C=N>>C[C@@H](N=N)[C@@H](C=N)N=S,277 ± 3
CC1NNSN=C1C=N>>C[C@@H](N=N)[C@H](C=N)N=S,280 ± 3
CC1NNSN=C1C=N>>CC1[N-]NSN=C1C=[NH2+],289 ± 3
CC1NNSN=C1C=N>>C=CNNSN=C=CN,305 ± 3
CC1NNSN=C1C=N>>CC1NNSNC1=C=N,320 ± 3
CCOCOCC=S>>C=CS.CCOC=O,157 ± 2
CCOCOCC=S>>CCOCO/C=C/S,240 ± 2
CCOCOCC=S>>C=C.OCOCC=S,297 ± 2
CCOCOCC=S>>C=C=S.CCOCO,323 ± 2
CCOCOCC=S>>COCOCCC=S,349 ± 2
C=CC(=S)O/C=C/CC>>CCC(C=O)CC=C=S,204 ± 3
C=CC(=S)O/C=C/CC>>C=CC(=S)C(C=O)CC,235 ± 3
C=CC(=S)O/C=C/CC>>CC=C=S.CCC=C=O,285 ± 3
C=CC(=S)O/C=C/CC>>C=C=C=S.CCCC=O,291 ± 3
C=C([SiH3])O/C(=C\N)OC>>CO[C@@]1(C=N)O[C@@]1(C)[SiH3],171 ± 3
C=C([SiH3])O/C(=C\N)OC>>C=C([SiH3])OC([C]N)OC,259 ± 3
C=C([SiH3])O/C(=C\N)OC>>CO[C@@]1(C=N)C[C@@H]([SiH3])O1,284 ± 9